O=C(O)Cc1ccc[nH]1 with 7 partners: lowest calculated barriers found (gas phase, no zero-point energy; reactants and products apart; closed-shell steps only; from a machine-learned potential, ±0.9 kcal/mol)

barrier and reaction energy in kcal/mol
borane → BC1CC=C(CC(=O)O)N1   4   -8
phosphaethene → CPOC(=O)Cc1ccc[nH]1   13   -34
hydrogen chloride → Cl.O=C(O)CC1=NCC=C1   19   14
phenol → O=C(O)CC1=CC[C@@H]([C@H]2C=CC=CC2=O)N1   38   16
1,3-butadiene → C=CCCOC(=O)Cc1ccc[nH]1   39   -12
furan → O=C(O)/C=C1\NC=C[C@@H]1[C@H]1CC=CO1   41   4
nitrone → C=NC.O=C(Cc1ccc[nH]1)OO   63   30